Calculated reactions, lowest barriers found (gas phase, no zero-point energy; ±3 kJ/mol)

Start: CNC1OC(=O)CN1C
- C/N=C/N(C)CC(=O)O: barrier 72 kJ/mol; ΔE -8 kJ/mol
- CNC(=O)N(C)CC=O: barrier 275 kJ/mol; ΔE -1 kJ/mol
- CNC1OC(O)=CN1C: barrier 356 kJ/mol; ΔE +124 kJ/mol
- C=NC(NC)OC(=C)O: barrier 359 kJ/mol; ΔE +158 kJ/mol


Start: C=C1S[C@@H]2CC(C)(C)[C@@]1(C)O2
- C=C(S)C1(C)OC=CC1(C)C: barrier 218 kJ/mol; ΔE +75 kJ/mol
- C=C1SC(O)CC(C)(C)C1=C: barrier 295 kJ/mol; ΔE +42 kJ/mol
- C=CSC1CC(C)(C)C(=C)O1: barrier 391 kJ/mol; ΔE +76 kJ/mol
- C=C1OC(CC(C)C)SC1=C: barrier 430 kJ/mol; ΔE +63 kJ/mol
- C=C(C)[C@@]1(C)O[C@@H](C)SC1=C: barrier 452 kJ/mol; ΔE +59 kJ/mol